Computed activation energies (gas phase, electronic energies; relative to separate molecules)

CN1C=NC(Cl)C1
1. Cl.Cn1ccnc1; barrier 23.6 ± 0.5 kcal/mol
2. CN1[C]NC(Cl)C1; barrier 69.0 ± 0.5 kcal/mol
3. C.ClC1=NC=NC1; barrier 81.6 ± 2.1 kcal/mol
4. C/N=C/N=C(\C)Cl; barrier 84.7 ± 0.5 kcal/mol
5. [C-]#[N+]C(Cl)CNC; barrier 86.0 ± 0.5 kcal/mol

---

C/N=C(O)/C(=C(/C)O)C(C)F
1. CN/C(O)=C(\C(C)=O)C(C)F; barrier 3.4 ± 0.8 kcal/mol
2. C.C=C(O)C(=C\F)/C(O)=N/C; barrier 87.1 ± 0.8 kcal/mol

---

CC/C=C(\C)OCC=N
1. C=C1OC[C@H](N)[C@@H]1CC; barrier 51.3 ± 0.6 kcal/mol
2. C=C=N.CCCC(C)=O; barrier 61.7 ± 0.6 kcal/mol
3. CCCC1(C)N=CCO1; barrier 69.4 ± 0.6 kcal/mol
4. CC[C@H]1NC=CO[C@@H]1C; barrier 69.5 ± 0.6 kcal/mol
5. CC#CCC.N=CCO; barrier 83.0 ± 0.6 kcal/mol
6. C=C=N.CC/C=C(\C)O; barrier 88.6 ± 0.6 kcal/mol
7. CC/C=C(\C)O/C=C/N; barrier 90.4 ± 0.6 kcal/mol

---

C=C(CO)NN.CC(Cl)NCCl
1. C/C(CO)=[NH+]/N.C=NC(C)Cl.[Cl-]; barrier 16.8 ± 0.8 kcal/mol

---

CSC(/C=C(/C)O)CCl
1. CC(=O)/C=C\CCl.CS; barrier 32.9 ± 0.7 kcal/mol
2. C=S.CC(O)/C=C\CCl; barrier 52.7 ± 0.6 kcal/mol
3. C=C(/C=C(/C)O)SC.Cl; barrier 62.4 ± 0.6 kcal/mol
4. CSC(CCl)CC(C)=O; barrier 65.0 ± 0.7 kcal/mol
5. C=C(O)/C=C/CCl.CS; barrier 65.9 ± 0.6 kcal/mol
6. CCl.CS/C=C\C(C)=O; barrier 70.2 ± 0.6 kcal/mol
7. C=C=CC(CCl)SC.O; barrier 89.7 ± 0.7 kcal/mol

---

CN(N)C(O)=S.OOCP
1. CN(N)C(O)(S)OOCP; barrier 36.1 ± 0.7 kcal/mol
2. CN(N)C(O)SPCOO; barrier 57.9 ± 0.8 kcal/mol
3. CN(N)C=S.OOCPO; barrier 67.3 ± 0.7 kcal/mol
4. C[N+](N)(PCOO)C(O)[S-]; barrier 67.9 ± 0.8 kcal/mol

---

CC1C(=O)N(C)N1C
1. C/C=N/C.CN=C=O; barrier 45.7 ± 0.6 kcal/mol
2. C=NC(=O)C(C)NC; barrier 70.6 ± 0.6 kcal/mol
3. CNN(C)C(C)=C=O; barrier 79.2 ± 0.6 kcal/mol
4. C=NC(C)C(=O)NC; barrier 79.6 ± 0.6 kcal/mol
5. CC1=C(O)N(C)N1C; barrier 88.3 ± 0.6 kcal/mol

---

CS[C@]1(O)N[C@H](C)[C@@H]1N
1. CSC(=O)[C@@H](N)[C@@H](C)N; barrier 34.9 ± 0.7 kcal/mol
2. CS.C[C@H]1N=C(O)[C@H]1N; barrier 45.1 ± 0.6 kcal/mol
3. CSC1=N[C@H](C)[C@@H]1N.O; barrier 55.2 ± 0.6 kcal/mol